Ring closure (ring of 4), calculated (electronic energies, gas phase; closed-shell steps only; from a machine-learned potential)

barrier in kcal/mol
- CN1CC(=S)C1=C=O → CN1CC2=C1C(=O)S2: 25.4 ± 0.6
- C/C=N/C(O)=C(/C)S → C[C@@H]1N=C(O)[C@]1(C)S: 33.9 ± 0.6
- C=C(N)C(F)=C=C=NC → CN=C=C1CC(N)=C1F: 37.8 ± 0.7
- O=C=C=C(Cl)C(O)=C=O → O=C=C1C(=O)C(O)=C1Cl: 8.0 ± 0.6
- [C-]#[N+]C(=C=S)C=N → [C-]#[N+]C1=CNC1=S: 24.5 ± 0.5
- C=C/C(C)=C/C(O)F → CC1=CC[C@@H]1[C@H](O)F: 43.4 ± 0.6
- CC(=O)/[O+]=C/OCO → CC1=[O+]C(OCO)O1: 18.2 ± 0.3
- C=C/C=C(\O)C=C → C=CC1CC=C1O: 44.7 ± 0.3
- C=C(O)/C=C(/C)CO → CC1(CO)C=C(O)C1: 44.9 ± 0.3
- C=C/C(=C/O)C(CO)OC → CO[C@@H](CO)C1=CC[C@H]1O: 41.9 ± 0.4
- C=NC1=C(OC(C)C)[SiH]1C → CC(C)O[C@@]12CN=C1[Si@@H]2C: 76.2 ± 0.8
- CC(=C\S)/C(N)=C/O → CC1=C(N)[C@@H](O)[C@@H]1S: 33.0 ± 0.6